Calculated reactions, lowest barriers found (gas phase, electronic energies; products apart; closed-shell steps only)

product, barrier, reaction energy (kcal/mol)

C=C(CC)CCCF
C=C(C)CC.C=CF	61.7 ± 0.6	+23.5 ± 0.6
C=CCC(=C)CC.F	62.8 ± 0.6	+13.2 ± 0.6  (loss of hydrogen fluoride)
CC[C@@H]1C[C@@H]1CCF	80.6 ± 2.1	+7.6 ± 0.6

---

CCC(O)C(C)=C=C=O
CC[C@@H]1O[C@@]1(C)C=C=O	43.9 ± 0.4	-1.3 ± 0.4
C/C=C/O.CC#CC=O	60.0 ± 0.4	+26.6 ± 0.4
CCC1OC(O)=C=C1C	65.8 ± 0.4	+11.8 ± 0.4
CCC1OC=C1C.[C-]#[O+]	69.4 ± 0.4	+3.8 ± 0.4  (loss of carbon monoxide)
C/C=C/C(C)=C=C=O.O	71.8 ± 0.4	+9.2 ± 0.4  (loss of water)
CCC1OC(=O)C=C1C	74.3 ± 0.4	-48.7 ± 0.4